Calculated reactions, lowest barriers found (electronic energies, gas phase; reactants and products apart; closed-shell steps only; machine-learned potential)

Start: C=C=C/C(F)=N\C(N)=N/N

| product | barrier (kcal/mol) | reaction energy (kcal/mol) | kind |
|---|---|---|---|
| C=C1C=C(F)N=C(N)N1N | 26.4 ± 0.7 | -39.2 ± 0.7 | ring closure (ring of 6) |
| C=C/C=C(/F)[N-]C(=N)N=[NH2+] | 44.0 ± 2.1 | +20.8 ± 2.1 | [1,6] hydrogen shift |

* * *

Start: CC#COC(C)C1CCC1

| product | barrier (kcal/mol) | reaction energy (kcal/mol) | kind |
|---|---|---|---|
| C=CC1CCC1.CC=C=O | 34.0 ± 0.4 | -8.6 ± 0.4 |  |
| CC=C1CCC1.CC=C=O | 34.7 ± 0.4 | -9.8 ± 0.4 |  |
| C/C=C/CCCC(C)=C=O | 65.8 ± 0.4 | -37.8 ± 0.4 |  |
| C=C(CC)C(C)OC#CC | 79.1 ± 2.0 | -4.7 ± 0.4 |  |
| C1=CCC1.CC#COCC | 94.1 ± 2.0 | +31.8 ± 0.4 |  |

* * *

Start: CC#CN(C)C(=O)CC

| product | barrier (kcal/mol) | reaction energy (kcal/mol) | kind |
|---|---|---|---|
| C[C@H]1[C]N(C)C(=O)[C@@H]1C | 56.1 ± 0.7 | -0.6 ± 0.6 |  |
| CC#CN(C)/C(O)=C/C | 75.5 ± 0.6 | +24.6 ± 0.6 | [1,3] hydrogen shift |
| C=NC#CC.CCC=O | 87.2 ± 0.7 | +38.3 ± 0.6 |  |

* * *

Start: N/N=C1/CCC(N)(N)C1

| product | barrier (kcal/mol) | reaction energy (kcal/mol) | kind |
|---|---|---|---|
| N.N=C1CC/C(=N/N)C1 | 58.9 ± 0.6 | +12.7 ± 0.6 | loss of ammonia |

* * *

Start: C/C=C(\C)C(C)SN

| product | barrier (kcal/mol) | reaction energy (kcal/mol) | kind |
|---|---|---|---|
| C/C=C(\C)C(C)=S.N | 61.7 ± 0.6 | +2.8 ± 0.6 | loss of ammonia |
| C[C@H]1[C@H](C)NS[C@H]1C | 86.1 ± 0.6 | -11.6 ± 0.6 |  |

* * *

Start: C/C(Br)=C/N.COC(=S)CO

| product | barrier (kcal/mol) | reaction energy (kcal/mol) | kind |
|---|---|---|---|
| CO/C(=C/O)S[C@H](N)[C@H](C)Br | 33.2 ± 0.8 | -5.9 ± 0.8 | addition |
| CO[C@](S)(CO)[C@](C)(Br)C=N | 33.8 ± 0.8 | +0.1 ± 0.8 | addition |
| CC(C)(Br)C(N)SC(=O)CO | 37.4 ± 0.8 | -35.8 ± 0.8 |  |
| C=C(Br)[C@H](N)[C@@](S)(CO)OC | 39.2 ± 0.8 | +4.2 ± 0.8 | addition |
| CO/C(=C\O)SC(C)(Br)CN | 39.8 ± 0.8 | -5.4 ± 0.8 | addition |
| COC(=S)CO[C@H](N)[C@H](C)Br | 40.9 ± 0.8 | -13.8 ± 0.8 | addition |
| CO[C@H](CO)S[C@@](C)(Br)C=N | 42.5 ± 0.8 | -2.2 ± 0.8 | addition |

* * *

Start: CC1=NC(C)(F)OCC1

| product | barrier (kcal/mol) | reaction energy (kcal/mol) | kind |
|---|---|---|---|
| C=C1N=C(C)CCO1.F | 46.9 ± 0.6 | +21.6 ± 0.7 | loss of hydrogen fluoride |
| CC1=NC(C)(F)CCO1 | 47.8 ± 0.6 | -3.1 ± 0.6 | [1,3] shift of a group |
| C=C1CCOC(C)(F)N1 | 66.9 ± 0.6 | +4.1 ± 0.6 | [1,3] hydrogen shift |
| C/C(F)=N/C(C)CC=O | 73.3 ± 0.6 | +10.2 ± 0.6 |  |
| CC(=O)/N=C(/C)CCF | 77.2 ± 0.7 | +5.5 ± 0.6 |  |
| CC1=CCOC(C)(F)N1 | 78.8 ± 0.6 | +2.3 ± 0.6 |  |
| C=C(CCO)/N=C(/C)F | 87.0 ± 0.7 | +19.0 ± 0.7 |  |

* * *

Start: N/N=C(\CO)CP

| product | barrier (kcal/mol) | reaction energy (kcal/mol) | kind |
|---|---|---|---|
| C=C(CP)N=N.O | 47.0 ± 0.5 | +15.2 ± 0.5 | loss of water |
| NN/C(=C\P)CO | 64.0 ± 0.5 | +8.6 ± 0.5 | [1,3] hydrogen shift |
| N=NC(CO)CP | 66.4 ± 0.5 | +7.7 ± 0.5 |  |

* * *

Start: CCC[C@H](C)O[C@@H](C)NN

| product | barrier (kcal/mol) | reaction energy (kcal/mol) | kind |
|---|---|---|---|
| C.CCCC(C)O/C=N/N | 93.5 ± 2.1 | +8.4 ± 0.7 | loss of methane |
| CC(=O)NN.CCCCC | 97.2 ± 0.7 | -12.0 ± 0.7 |  |

* * *

Start: C[C@H]1OCOC[C@H]1N

| product | barrier (kcal/mol) | reaction energy (kcal/mol) | kind |
|---|---|---|---|
| C=CC(N)COCO | 73.8 ± 0.6 | +15.8 ± 0.6 |  |
| C/C=C\N.C=O.C=O | 77.8 ± 0.6 | +47.3 ± 0.6 |  |
| C[C@H]1OCO[C@@]1(C)N | 84.3 ± 0.6 | -6.5 ± 0.6 |  |
| C[C@H]1OCN[C@@H]1CO | 87.3 ± 0.6 | +0.7 ± 0.6 |  |
| CCC(N)COC=O | 91.6 ± 2.1 | -12.3 ± 0.6 |  |
| C[C@@H](N)[C@@H](C)OC=O | 93.5 ± 2.1 | -15.9 ± 0.6 |  |
| CCOCOCC=N | 105.5 ± 0.6 | +19.3 ± 0.6 |  |
| COCOC(C)C=N | 105.9 ± 0.6 | +20.9 ± 0.6 |  |

* * *

Start: OC1(Cl)COC(F)=C1S

| product | barrier (kcal/mol) | reaction energy (kcal/mol) | kind |
|---|---|---|---|
| Cl.O=C1COC(F)=C1S | 22.4 ± 0.6 | +0.3 ± 0.6 | loss of hydrogen chloride |
| O=C(F)/C(S)=C(/Cl)CO | 60.5 ± 0.6 | -8.5 ± 0.6 |  |
| OC1(F)OCC(Cl)=C1S | 64.3 ± 0.6 | -11.5 ± 0.6 | [1,3] shift of a group |
| Fc1occ(Cl)c1S.O | 66.5 ± 0.6 | +9.6 ± 0.6 | loss of water |

* * *

Start: C/C=C1\ON[C@H](C)[C@]1(C)N

| product | barrier (kcal/mol) | reaction energy (kcal/mol) | kind |
|---|---|---|---|
| C/C=C(\[O-])C(C)=[NH2+].CC=N | 34.4 ± 0.8 | +2.2 ± 0.7 | retro-[3+2] cycloaddition |